Lowest calculated barriers found (gas phase, no zero-point energy; closed-shell steps only; ±0.02 eV)

C/N=C1\ONCN1C

| product | barrier (eV) | reaction energy (eV) | kind |
|---|---|---|---|
| C/N=C1/N(C)C[NH+]1[O-] | 2.89 | 1.82 | [1,2] shift of a group |